Calculated reaction path (electronic energies, gas phase; from a machine-learned potential, ±0.03 eV)

CSCC(=O)CC(O)P(C)C → C=C(O)CC(O)P(C)C.C=S

26
reactant, positions in Å
C -0.042 0.197 0.667
O 0.121 -1.215 0.608
C -0.540 0.758 -0.657
C 0.399 0.423 -1.800
O 1.579 0.687 -1.749
C -0.188 -0.294 -2.994
P -1.201 0.619 2.060
C -0.814 2.409 2.226
C -0.180 -0.031 3.437
S -0.559 -2.008 -2.544
C 1.121 -2.596 -2.255
H 0.951 0.602 0.875
H -0.570 -1.577 0.041
H -1.547 0.388 -0.862
H -0.589 1.848 -0.595
H 0.512 -0.269 -3.825
H -1.140 0.148 -3.288
H 0.262 2.594 2.219
H -1.223 2.771 3.169
H -1.281 2.979 1.426
H -0.134 -1.115 3.363
H -0.645 0.233 4.386
H 0.834 0.371 3.413
H 1.719 -2.473 -3.155
H 1.039 -3.654 -2.017
H 1.576 -2.071 -1.419

26
transition state, 2.11 eV above the reactant
C -0.126 0.070 0.657
O -0.126 -1.350 0.599
C -0.536 0.728 -0.655
C 0.278 0.286 -1.837
O 1.551 0.041 -1.657
C -0.290 -0.065 -3.055
P -1.272 0.575 2.034
C -0.802 2.348 2.185
C -0.286 -0.108 3.422
S -0.300 -2.197 -2.565
C 1.293 -2.518 -2.211
H 0.896 0.378 0.901
H -0.591 -1.641 -0.195
H -1.594 0.546 -0.861
H -0.415 1.810 -0.545
H 0.344 -0.108 -3.927
H -1.339 0.129 -3.222
H 0.280 2.493 2.141
H -1.163 2.723 3.142
H -1.277 2.939 1.402
H -0.246 -1.191 3.322
H -0.767 0.136 4.367
H 0.732 0.288 3.425
H 1.979 -2.774 -3.009
H 1.536 -2.828 -1.201
H 1.697 -0.982 -1.928

26
product, 1.41 eV relative to the reactant
C 0.085 0.153 0.533
O 0.264 -1.237 0.300
C -0.336 0.887 -0.738
C 0.669 0.743 -1.835
O 1.873 1.272 -1.466
C 0.437 0.179 -3.019
P -1.145 0.388 1.909
C -0.887 2.177 2.251
C -0.128 -0.313 3.265
S -1.661 -3.102 -1.643
C -0.120 -3.311 -2.068
H 1.060 0.523 0.858
H -0.577 -1.598 -0.016
H -1.300 0.509 -1.083
H -0.454 1.950 -0.512
H 1.206 0.116 -3.777
H -0.538 -0.222 -3.245
H 0.172 2.441 2.251
H -1.302 2.405 3.232
H -1.411 2.789 1.520
H 0.038 -1.372 3.071
H -0.660 -0.214 4.210
H 0.838 0.188 3.345
H 0.167 -4.066 -2.793
H 0.668 -2.700 -1.639
H 2.502 1.143 -2.181

Changing bonds at start, saddle and product (Å; atoms numbered as listed): C6-S10 1.81, 2.19, 4.13; C11-H26 1.09, 1.61, 5.17; O5-H26 2.78, 1.07, 0.96


C#COC(=S)OC=C=C → C#CCSC(=O)OC#C ([3,3] sigmatropic shift)

13
reactant, positions in Å
C -2.538 -1.855 -1.733
C -2.349 -0.860 -1.091
O -2.259 0.278 -0.433
C -1.155 0.531 0.329
S -1.017 1.926 1.128
O -0.330 -0.509 0.271
C 0.888 -0.457 0.964
C 1.831 0.380 0.636
C 2.756 1.252 0.344
H -2.681 -2.744 -2.293
H 0.958 -1.201 1.740
H 2.771 2.214 0.841
H 3.514 1.040 -0.396

13
transition state, 1.08 eV above the reactant
C -2.255 -1.868 -1.690
C -1.926 -0.795 -1.265
O -1.608 0.421 -0.878
C -0.849 0.532 0.280
S -0.409 2.082 0.702
O -0.509 -0.539 0.841
C 1.204 -0.863 0.875
C 1.917 0.167 0.747
C 1.922 1.515 0.619
H -2.547 -2.818 -2.058
H 1.179 -1.924 0.990
H 2.146 2.123 1.486
H 2.119 1.963 -0.345

13
product, -1.00 eV relative to the reactant
C -3.542 -1.156 -1.345
C -2.591 -0.425 -1.316
O -1.570 0.406 -1.350
C -0.716 0.349 -0.260
S 0.528 1.557 -0.515
O -0.849 -0.391 0.660
C 3.045 -0.974 0.626
C 2.352 -0.002 0.788
C 1.514 1.173 0.960
H -4.378 -1.808 -1.363
H 3.649 -1.837 0.494
H 0.827 1.045 1.793
H 2.118 2.061 1.136

Bond lengths, start to saddle to product (Å; atoms in order): O6-C7 1.40, 1.74, 3.94; S5-C9 3.91, 2.40, 1.82


CC(=O)CC(=O)CC(O)CN → CC(=O)C[C@@]1(O)C[C@H](O)CN1

24
reactant, positions in Å
C -1.039 1.136 1.619
O -0.075 1.077 2.656
C -0.388 1.147 0.231
C 0.572 -0.003 0.030
O 1.541 -0.136 0.757
C 0.373 -0.906 -1.168
C -2.034 -0.002 1.771
N -1.363 -1.278 1.533
C 0.938 -0.185 -2.385
C 2.403 -0.386 -2.651
O 0.236 0.532 -3.062
H -1.582 2.076 1.741
H 0.738 0.711 2.283
H 0.198 2.064 0.136
H -1.153 1.152 -0.543
H 0.907 -1.833 -0.980
H -0.686 -1.086 -1.324
H -2.485 0.078 2.764
H -2.826 0.116 1.030
H -2.031 -2.036 1.546
H -0.707 -1.454 2.285
H 2.743 0.295 -3.424
H 2.968 -0.240 -1.730
H 2.569 -1.417 -2.967

24
transition state, 1.28 eV above the reactant
C -1.093 1.355 1.526
O -0.030 1.573 2.425
C -0.601 1.170 0.093
C -0.026 -0.245 0.111
O 1.144 -0.366 0.836
C -0.013 -0.975 -1.227
C -1.799 0.024 1.799
N -0.915 -0.973 1.154
C 0.934 -0.254 -2.173
C 2.382 -0.633 -2.092
O 0.511 0.605 -2.917
H -1.787 2.186 1.635
H 0.710 1.033 2.098
H 0.165 1.892 -0.177
H -1.428 1.249 -0.614
H 0.330 -1.997 -1.052
H -1.005 -0.974 -1.680
H -1.896 -0.180 2.861
H -2.781 0.005 1.325
H -1.383 -1.814 0.837
H 0.226 -1.036 1.566
H 2.978 0.024 -2.717
H 2.694 -0.583 -1.049
H 2.502 -1.666 -2.419

24
product, -0.10 eV relative to the reactant
C -1.192 1.382 1.502
O -0.209 1.665 2.481
C -0.587 1.164 0.119
C -0.114 -0.284 0.198
O 1.171 -0.260 0.848
C 0.005 -1.008 -1.142
C -1.897 0.048 1.755
N -1.054 -0.957 1.075
C 0.949 -0.289 -2.091
C 2.389 -0.718 -2.094
O 0.532 0.599 -2.803
H -1.893 2.212 1.528
H 0.557 1.120 2.272
H 0.219 1.859 -0.107
H -1.353 1.253 -0.650
H 0.347 -2.027 -0.953
H -0.975 -1.033 -1.616
H -1.970 -0.152 2.821
H -2.904 0.070 1.328
H -1.603 -1.641 0.577
H 1.199 -1.072 1.364
H 2.971 -0.070 -2.742
H 2.774 -0.692 -1.076
H 2.456 -1.748 -2.446

Bond lengths, start to saddle to product (Å; atoms in order): N8-H21 1.01, 1.22, 2.27; C4-N8 2.76, 1.55, 1.45; O5-H21 3.02, 1.35, 0.96